Computed reactions and their energies (electronic energies, gas phase; relative to separate molecules; products apart, ions in contact; closed-shell steps only; machine-learned potential)

reaction, reaction energy (kcal/mol)
C/C=C1\[C@H](OCC)C[C@H]1SC>>C=S.CCOC1CC=C1CC  30.1 ± 0.8
N=C=C1COCO1>>C=C([O-])C#[NH+].C=O  36.1 ± 0.5
N=C=C1COCO1>>C=C(C#N)OCO  -27.0 ± 0.5
N=C=C1COCO1>>N#CC1=COCO1.[H][H]  4.5 ± 0.5
CCC1=NC1C.N=CC(O)N=S>>CCC1=C(C)N1SNC(O)C=N  -9.1 ± 2.2
CC[C@H](COC)[C@@H](C)OC>>C=C(CC)C(C)OC.CO  13.8 ± 0.4
CC[C@H](COC)[C@@H](C)OC>>C=O.CC[C@H](C)[C@@H](C)OC  9.2 ± 0.4
O=C1OC/C(=N/O)O1>>C=C(O)N=O.O=C=O  9.0 ± 0.6
O=C1OC/C(=N/O)O1>>O=c1occ(NO)o1  14.3 ± 0.6
O=C1OC/C(=N/O)O1>>O=CO/C(C=O)=N\O  16.1 ± 0.6
C=C(C=S)C(C)(S)CPC>>C=C1CSSC1(C)CPC  -19.2 ± 0.7
C=C(C=S)C(C)(S)CPC>>C=C=CS.CPCC(C)=S  32.9 ± 0.7
C=C(C=S)C(C)(S)CPC>>CPC[C@]1(C)SC[C@H]1C=S  -4.0 ± 0.7
C=C(C=S)C(C)(S)CPC>>C=C(C=S)C(C)=S.CPC  15.9 ± 0.7
C=C(C=S)C(C)(S)CPC>>C=C(C=S)C1(C)C[PH2](C)S1  17.7 ± 0.7
COCNC(C)(Cl)CN>>COC/[NH+]=C(/C)CN.[Cl-]  7.5 ± 0.6
COCNC(C)(Cl)CN>>C=NC(C)(Cl)CN.CO  14.9 ± 0.6
COCNC(C)(Cl)CN>>C=O.CNC(C)(Cl)CN  10.5 ± 0.6
COCNC(C)(Cl)CN>>C=C(CN)NCOC.Cl  20.9 ± 0.6
COCNC(C)(Cl)CN>>C.COC/N=C(\Cl)CN  15.3 ± 0.6
C=C=CC(C)(CC)N=C>>C#CCC/N=C(\C)CC  -3.4 ± 0.6
C=C=CC(C)(CC)N=C>>C#CCC/N=C(/C)CC  -2.9 ± 0.6
C=C=CC(C)(CC)N=C>>C#N.C=C/C=C(\C)CC  -12.8 ± 0.6
C=C=CC(C)(CC)N=C>>C=C.C=C/C=C(\C)N=C  9.0 ± 0.6